Computed reactions, easiest found (gas phase, no zero-point energy; products apart)

From C=C(CC)OC(C)(C)N

| product | reaction energy (kJ/mol) | barrier (kJ/mol) | kind |
|---|---|---|---|
| CC(C)=N.CCC(C)=O | -1 ± 3 | 125 ± 3 |  |
| C=C(C)N.CCC(C)=O | +15 ± 3 | 159 ± 3 |  |
| C=C(C)N.C=C(O)CC | +64 ± 3 | 185 ± 3 |  |
| C=C(N)CC.CC(C)=O | +19 ± 3 | 252 ± 3 | loss of acetone |

From N[C@H](N=C=O)[C@@H]1CO1

| product | reaction energy (kJ/mol) | barrier (kJ/mol) | kind |
|---|---|---|---|
| N#CO.N=CC1CO1 | +166 ± 2 | 146 ± 2 |  |
| N=C=O.N=CC1CO1 | +63 ± 2 | 181 ± 2 | loss of isocyanic acid |
| CC(=O)C(N)N=C=O | -120 ± 2 | 257 ± 9 |  |
| N/C(=C\CO)N=C=O | -72 ± 2 | 278 ± 2 |  |
| N[C@H]1CO[C@@H]1N=C=O | -17 ± 2 | 283 ± 2 |  |
| O=C1NC(C2CO2)N1 | +22 ± 2 | 360 ± 2 |  |